Retro-[2+2] cycloaddition: 6 computed examples (gas phase, electronic energies; products apart; closed-shell steps only)

(barrier, reaction energy; kcal/mol)
CN1C[C@@H](N)[C@@]1(C)C[SiH3] | C/C(=C/N)C[SiH3].C=NC | 59.2 ± 2.1 | 11.4 ± 0.7
C[C@@H]1ON[C@@H]1C#CCl | CC=O.N=CC#CCl | 37.8 ± 2.1 | -32.2 ± 0.6
C[C@@H]1C[C@@H](F)O1 | C=CC.O=CF | 57.6 ± 0.4 | 2.5 ± 0.4
C[C@@H]1N[C@@H](C(=O)F)[SiH2]1 | CC=[SiH2].N=CC(=O)F | 57.9 ± 2.1 | 43.1 ± 0.6
C[C@@]1(N)OC[C@@]1(N)S | C/C(N)=C(/N)S.C=O | 40.8 ± 0.6 | 14.5 ± 0.6
COC1=COC1O | C#COC.O=CO | 55.9 ± 0.3 | 4.8 ± 0.3